Loss of chloromethane, calculated reaction energy (electronic energies, gas phase; products apart; closed-shell steps only; machine-learned potential, ±3 kJ/mol)

(reaction energy; kJ/mol)
- CN/C=C(/C)C(C)Cl → C/C=C(\C)C=N.CCl: +56
- C=C(CC)C(CCl)/N=C\O → C=C(/C=N/C=O)CC.CCl: +52
- C#CC(C)(O)CCl → C#CC(C)=O.CCl: +56
- N=N/C(=C(\O)F)C(N)CCl → CCl.N=C/C(N=N)=C(/O)F: +114